Loss of methanethiol: 7 computed examples (gas phase, no zero-point energy; products apart; closed-shell steps only; machine-learned potential, ±0.7 kcal/mol)

(barrier, reaction energy; kcal/mol)
CC#CC(S)SC | CC#CC=S.CS | 40.5 | 19.1
CN[C@@]1(SC)CCC[C@H]1C | C/N=C1/CCCC1C.CS | 43.1 | 15.7
CC[C@@](C)(OC)[C@@H](S)CS | CCC(C)(C=S)OC.CS | 76.7 | 22.5
CCC(=O)[C@@H](C)[C@@H](C)SC | C/C=C(/C)C(=O)CC.CS | 71.1 | 22.0
CS[C@@]1(N)CCP[C@H]1CF | CS.N=C1CCPC1CF | 48.0 | 18.8
CC#CC(S)SC | C=C=C=CS.CS | 67.4 | 30.3
CN[C@@]1(SC)CCC[C@H]1C | C/C=C\CC[C]NC.CS | 106.5 | 68.2